Lowest calculated barriers found (electronic energies, gas phase; reactants and products apart)

reaction, reaction energy, barrier (kcal/mol)
CC(=O)OCS(C)=O.CN >> CNC(C)(O)OCS(C)=O  -4.0 ± 0.7  35.8 ± 0.7
CC(=O)OCS(C)=O.CN >> C.CNC(=O)OCS(C)=O  -11.2 ± 0.7  74.9 ± 0.7
CCCC(=O)OC.CN >> CCCC(O)(NC)OC  3.7 ± 0.6  39.1 ± 0.6
CCCC(=O)OC.CN >> CCCC(=O)NC.CO  -1.2 ± 0.6  42.8 ± 0.6
CCCC(=O)OC.CN >> CCCNC.COC=O  12.0 ± 0.6  100.9 ± 0.7
CC(=O)OCCC#N.CN >> CNC(C)=O.N#CCCO  -2.8 ± 0.7  34.4 ± 0.7
CN.COC(=O)COC(C)=O >> CNC(C)=O.COC(=O)CO  -4.5 ± 0.8  37.0 ± 0.8
CN.COC(=O)COC(C)=O >> CNC(=O)OC.COC(C)=O  -10.4 ± 0.8  71.5 ± 0.8
CN.COC(=O)COC(C)=O >> CC(=O)OCC(N)=O.COC  1.7 ± 0.8  85.4 ± 0.8
C=P(C)(C)C.CC(=O)OCCN >> C=C(OCCN)OP(C)(C)(C)C  -0.3 ± 0.8  15.9 ± 0.8
C=P(C)(C)C.CC(=O)OCBr >> CC1(OCBr)CP(C)(C)(C)O1  -20.0 ± 0.8  2.7 ± 0.8
C=P(C)(C)C.CC(=O)OCBr >> CC(=O)OC(Br)P(C)(C)(C)C  -4.4 ± 0.8  21.2 ± 0.8
CC(=O)OCc1cccs1.O=[N+]([O-])O >> CC(=O)OCC1=C[C@@H]2ON(O)O[C@@H]2S1  11.0 ± 1.0  39.0 ± 1.0
CCC(=O)OC.O=[N+]([O-])O >> C/C=C(/O)OC.O=[N+]([O-])O  29.1 ± 0.7  24.5 ± 0.7
CCC(=O)OC.O=[N+]([O-])O >> C/C=C(\O)OC.O=[N+]([O-])O  29.4 ± 0.7  26.2 ± 0.7
CCC(=O)OC.O=[N+]([O-])O >> CCC(=O)O.CO[N+](=O)[O-]  -1.9 ± 0.7  59.0 ± 0.7
CCC(=O)OC.O=[N+]([O-])O >> COC(=O)C(C)[N+](=O)[O-].O  -26.5 ± 0.7  68.7 ± 2.2
C=CCCC(=O)OC.O=[N+]([O-])O >> COC(=O)CCC1CON(O)O1  -11.2 ± 0.8  28.1 ± 0.8
C=CCCC(=O)OC.O=[N+]([O-])O >> COC(=O)CCCCO[N+](=O)[O-]  -17.2 ± 0.8  33.9 ± 0.8
C=CCCC(=O)OC.O=[N+]([O-])O >> C=CCCC(=O)O.CO[N+](=O)[O-]  -1.8 ± 0.8  64.7 ± 0.9
COC(C)=O.O=[N+]([O-])O >> COC(C)(O)O[N+](=O)[O-]  4.3 ± 0.6  9.4 ± 0.6
COC(C)=O.O=[N+]([O-])O >> CC(=O)OCON(O)O  1.7 ± 0.6  61.5 ± 2.1
COC(C)=O.O=[N+]([O-])O >> CC(=O)O.CO[N+](=O)[O-]  -1.9 ± 0.6  64.4 ± 0.7
COC(C)=O.O=[N+]([O-])O >> COC1(C)OON(O)O1  63.0 ± 0.7  65.2 ± 0.7
C=[N+](C)[O-].CC(=O)OCN >> CN1COC(C)(OCN)O1  -4.1 ± 0.7  22.0 ± 0.8
C=[N+](C)[O-].CC(=O)OCN >> CC(=O)OCNCN(C)O  -13.6 ± 0.7  27.9 ± 0.7
C=[N+](C)[O-].CC(=O)OCN >> CC(=O)OCN.[CH]N(C)O  28.9 ± 0.7  30.9 ± 0.7
C=[N+](C)[O-].CC(=O)OCN >> CC(=O)OCNN(C)CO  -27.7 ± 0.7  62.9 ± 0.7
C=[N+](C)[O-].CC(=O)OCN >> C=NO.CNCOC(C)=O  -3.9 ± 0.7  72.8 ± 0.7
C=[N+](C)[O-].CC(=O)OCN >> C=NC.CC(=O)[O+]([O-])CN  72.7 ± 0.7  77.1 ± 0.7
C=[N+](C)[O-].CC(=O)OCS >> CC(=O)OCSCN(C)O  -18.9 ± 0.7  12.6 ± 0.7
C=[N+](C)[O-].CC(=O)OCS >> C=NC.CC(=O)OCSO  -19.4 ± 0.7  40.1 ± 0.7
C=[N+](C)[O-].CC(=O)OCS >> C=NC.CC(=O)OC[SH]=O  -3.9 ± 0.7  52.0 ± 0.7
C=[N+](C)[O-].CC(=O)OCS >> CC(=O)OCON(C)CS  -15.9 ± 0.7  67.5 ± 0.7